Calculated relative energies of isomers, eV (gas phase, no zero-point energy; best shapes found; machine-learned potential, ±0.02 eV)

| isomer | energy |
|---|---|
| CN1CCNC1S | 0.00 |
| CNCC/N=C\S | 0.35 |
| C[NH+]1CCNC1[S-] | 0.62 |
| CN1CC[NH2+]C1[S-] | 0.69 |